Computed reactant, transition state and product (electronic energies, gas phase; ±3 kJ/mol)

C=CCC(=C)C(P)OC → C=CC/C(C)=C\P.C=O (loss of formaldehyde)

22
reactant, positions in Å
C -1.88 0.47 2.29
C -1.46 0.51 1.03
C -0.30 1.34 0.57
C 0.88 0.54 0.07
C 2.02 0.47 0.77
C 0.77 -0.17 -1.26
P 0.55 1.05 -2.65
O -0.28 -1.12 -1.29
C -0.02 -2.24 -0.45
H -1.39 1.06 3.06
H -2.72 -0.14 2.58
H -1.96 -0.09 0.27
H 0.04 1.97 1.40
H -0.63 2.01 -0.23
H 2.86 -0.12 0.42
H 2.14 1.00 1.71
H 1.72 -0.68 -1.45
H -0.84 1.25 -2.45
H 0.35 0.06 -3.64
H 0.04 -1.94 0.60
H 0.91 -2.73 -0.74
H -0.85 -2.93 -0.58

22
transition state, 191 kJ/mol above the reactant
C -1.88 0.71 2.15
C -1.40 0.67 0.91
C -0.21 1.47 0.45
C 0.91 0.57 -0.03
C 1.52 -0.30 0.86
C 1.04 0.23 -1.37
P 0.32 1.18 -2.75
O -0.08 -1.39 -1.36
C 0.14 -2.18 -0.35
H -1.43 1.34 2.91
H -2.73 0.11 2.44
H -1.86 0.03 0.16
H 0.15 2.09 1.27
H -0.51 2.15 -0.35
H 2.47 -0.75 0.59
H 1.35 -0.19 1.93
H 1.93 -0.32 -1.65
H -1.04 0.97 -2.42
H 0.36 0.12 -3.68
H 0.76 -1.47 0.55
H 0.85 -3.00 -0.49
H -0.73 -2.43 0.26

22
product, 8 kJ/mol relative to the reactant
C -2.02 0.49 1.94
C -1.45 0.62 0.74
C -0.19 1.41 0.50
C 0.96 0.51 0.11
C 1.65 -0.18 1.24
C 1.30 0.30 -1.17
P 0.51 1.14 -2.58
O -1.48 -2.00 -1.60
C -0.53 -2.28 -0.90
H -1.62 0.97 2.82
H -2.92 -0.10 2.06
H -1.88 0.12 -0.12
H 0.07 1.96 1.40
H -0.37 2.14 -0.30
H 2.42 -0.86 0.89
H 2.11 0.55 1.91
H 2.13 -0.37 -1.38
H -0.69 0.38 -2.63
H 1.13 0.38 -3.59
H 0.93 -0.75 1.84
H 0.37 -2.75 -1.32
H -0.53 -2.09 0.18

Changing bonds at start, saddle and product (Å; atoms numbered as listed): C6–O8 1.42, 1.97, 3.63; C9–H20 1.09, 1.30, 3.47; C5–H20 3.11, 1.43, 1.09